Computed activation energies (gas phase, electronic energies; closed-shell steps only)

**C[C@H]1C(=N)[C@@H]1C#N**
→ C/C=C/C#N.[C-]#[NH+]: activation energy 190 ± 2 kJ/mol
→ C=C/C(N)=C\C#N: activation energy 191 ± 9 kJ/mol
→ CCC(C#N)C#N: activation energy 340 ± 2 kJ/mol

---

**CNCOOOO**
→ C=NC.OOOO: activation energy 190 ± 2 kJ/mol